Loss of carbon monoxide: 5 computed examples (gas phase, no zero-point energy; closed-shell steps only)

barrier in kcal/mol
CC(F)N(O)CC(=N)C(=O)F>>CC(F)N(O)CC(=N)F.[C-]#[O+]  65.4 ± 0.8
CC(O)/C=N/C(=N)C=O>>CC(O)CN=C=N.[C-]#[O+]  47.1 ± 0.7
O=C1SCSCC1(O)F>>OC1(F)CSCS1.[C-]#[O+]  82.5 ± 2.1
C#COC(=O)C(F)N=C>>O=C=CC/N=C\F.[C-]#[O+]  48.6 ± 0.7
C=NC1=C=NC=CO1>>C=NC#CN=C.[C-]#[O+]  63.2 ± 0.7